Calculated reactions, lowest barriers found (gas phase, electronic energies; reactants and products apart; closed-shell steps only)

Reactant: C#CC(=C=O)SC(=O)Cl
Product: O=C=C=C=COC(=S)Cl
Barrier: 54.8 ± 0.8 kcal/mol
Reaction energy: 28.2 ± 0.6 kcal/mol

Reactant: C#CC(=C=O)SC(=O)Cl
Product: O=C(Cl)C=C=C1SC1=O
Barrier: 56.9 ± 0.7 kcal/mol
Reaction energy: 3.9 ± 0.6 kcal/mol

Reactant: C#CC(=C=O)SC(=O)Cl
Product: O=C=C=C=CCl.O=C=S
Barrier: 58.6 ± 0.6 kcal/mol
Reaction energy: 3.0 ± 0.6 kcal/mol

Reactant: C#CC(=C=O)SC(=O)Cl
Product: O=C1C2=C=COC1(Cl)S2
Barrier: 69.0 ± 0.6 kcal/mol
Reaction energy: 58.5 ± 0.6 kcal/mol

Reactant: C#CC(=C=O)SC(=O)Cl
Product: C#CC(=C=O)OC(=S)Cl
Barrier: 72.6 ± 2.1 kcal/mol
Reaction energy: 30.0 ± 0.6 kcal/mol

---

Reactant: C/C=C/C(C)CC=O
Product: C=C/C=C/C.C=CO
Barrier: 58.1 ± 0.3 kcal/mol
Reaction energy: 28.9 ± 0.3 kcal/mol

Reactant: C/C=C/C(C)CC=O
Product: CC1=C[C@H](C)[C@H](O)C1
Barrier: 60.8 ± 0.3 kcal/mol
Reaction energy: -9.7 ± 0.3 kcal/mol

Reactant: C/C=C/C(C)CC=O
Product: C[C@H]1C=CO[C@@H](C)C1
Barrier: 63.2 ± 0.3 kcal/mol
Reaction energy: -8.2 ± 0.3 kcal/mol

Reactant: C/C=C/C(C)CC=O
Product: CC1=CC(C)OCC1
Barrier: 64.1 ± 0.4 kcal/mol
Reaction energy: -5.5 ± 0.3 kcal/mol

Reactant: C/C=C/C(C)CC=O
Product: CC[C@H]1OC=C[C@@H]1C
Barrier: 67.4 ± 0.3 kcal/mol
Reaction energy: -3.4 ± 0.3 kcal/mol

Reactant: C/C=C/C(C)CC=O
Product: C/C=C/C(C)/C=C\O
Barrier: 73.4 ± 0.3 kcal/mol
Reaction energy: 8.7 ± 0.3 kcal/mol

Reactant: C/C=C/C(C)CC=O
Product: C=C(C)/C=C/C.C=O
Barrier: 74.2 ± 0.4 kcal/mol
Reaction energy: 25.2 ± 0.3 kcal/mol

Reactant: C/C=C/C(C)CC=O
Product: C/C=C/CC.C=C=O
Barrier: 75.8 ± 0.3 kcal/mol
Reaction energy: 21.7 ± 0.3 kcal/mol

---

Reactant: CC(C)C(Br)(C#N)C1=CC1
Product: Br.CC(C)C(C#N)=C1C=C1
Barrier: 43.0 ± 2.1 kcal/mol
Reaction energy: 14.3 ± 0.7 kcal/mol

Reactant: CC(C)C(Br)(C#N)C1=CC1
Product: C=CC.N=C=C(Br)C1=CC1
Barrier: 66.2 ± 0.7 kcal/mol
Reaction energy: 48.6 ± 0.7 kcal/mol

Reactant: CC(C)C(Br)(C#N)C1=CC1
Product: C#N.CC(C)C(Br)=C1C=C1
Barrier: 72.7 ± 0.7 kcal/mol
Reaction energy: 29.4 ± 0.7 kcal/mol

---

Reactant: C=CC=C(C)C.F/C(Cl)=C(/S)Cl
Product: CC(C)=C[C@H](C)[C@@](F)(Cl)C(=S)Cl
Barrier: 18.2 ± 0.8 kcal/mol
Reaction energy: -33.4 ± 0.8 kcal/mol

Reactant: C=CC=C(C)C.F/C(Cl)=C(/S)Cl
Product: C/C=C\C(C)(C)S/C(Cl)=C(/F)Cl
Barrier: 27.8 ± 0.8 kcal/mol
Reaction energy: -19.0 ± 0.8 kcal/mol

Reactant: C=CC=C(C)C.F/C(Cl)=C(/S)Cl
Product: CC1(C)C=CC[C@](S)(Cl)[C@@]1(F)Cl
Barrier: 30.9 ± 0.8 kcal/mol
Reaction energy: -45.9 ± 0.9 kcal/mol

Reactant: C=CC=C(C)C.F/C(Cl)=C(/S)Cl
Product: C=C[C@H](C(=C)C)[C@](F)(Cl)[C@@H](S)Cl
Barrier: 37.6 ± 0.8 kcal/mol
Reaction energy: -24.8 ± 0.8 kcal/mol

---

Reactant: NC1(F)CCCCC1=S
Product: F.N=C1CCCCC1=S
Barrier: 41.2 ± 0.6 kcal/mol
Reaction energy: 15.0 ± 0.6 kcal/mol

Reactant: NC1(F)CCCCC1=S
Product: F.NC1=CCCCC1=S
Barrier: 42.7 ± 0.6 kcal/mol
Reaction energy: 10.0 ± 0.7 kcal/mol

Reactant: NC1(F)CCCCC1=S
Product: F[C@]12CCCC[C@@]1(S)N2
Barrier: 61.3 ± 0.6 kcal/mol
Reaction energy: 20.1 ± 0.6 kcal/mol

Reactant: NC1(F)CCCCC1=S
Product: C=CCCC(N)(F)C=S
Barrier: 65.3 ± 0.6 kcal/mol
Reaction energy: 28.5 ± 0.6 kcal/mol

Reactant: NC1(F)CCCCC1=S
Product: N=C(F)CCCC[C]S
Barrier: 76.5 ± 0.6 kcal/mol
Reaction energy: 64.9 ± 0.6 kcal/mol

Reactant: NC1(F)CCCCC1=S
Product: CCCCC(=S)C(=N)F
Barrier: 106.6 ± 0.6 kcal/mol
Reaction energy: 17.9 ± 0.6 kcal/mol

---

Reactant: C=C/C(C)=C(/C)SSC
Product: CSC/C=C(/C)C(C)=S
Barrier: 37.0 ± 0.7 kcal/mol
Reaction energy: 5.1 ± 0.6 kcal/mol

Reactant: C=C/C(C)=C(/C)SSC
Product: C=CC(C)C(C)=S.C=S
Barrier: 48.4 ± 0.6 kcal/mol
Reaction energy: 33.8 ± 0.6 kcal/mol

---

Reactant: C=C/C=C(\C)N(S)C#CS
Product: C=C(/C=C\C)N(S)C#CS
Barrier: 40.4 ± 0.7 kcal/mol
Reaction energy: 3.4 ± 0.7 kcal/mol

Reactant: C=C/C=C(\C)N(S)C#CS
Product: C=C/C=C(\C)[N+](S)=C=C[S-]
Barrier: 40.6 ± 0.7 kcal/mol
Reaction energy: 6.2 ± 0.7 kcal/mol

Reactant: C=C/C=C(\C)N(S)C#CS
Product: CC1(N(S)C#CS)C=CC1
Barrier: 43.4 ± 0.7 kcal/mol
Reaction energy: 11.9 ± 0.7 kcal/mol

---

Reactant: C/C(C=N)=C/F.C=C1OC2SN12
Product: C=C(C=N)[C@H](F)[C@]1(C)O[C@H]2SN21
Barrier: 39.0 ± 0.8 kcal/mol
Reaction energy: -29.3 ± 0.8 kcal/mol